Easiest reactions found, calculated (electronic energies, gas phase; from a machine-learned potential)

# CC1=CP[Si@H](Cl)C[Si@H]1O
→ C[C@@]12CP1[Si@H](Cl)C[Si@H]2O: ΔE = -0.24 ± 0.03 eV   barrier 2.05 ± 0.09 eV
→ C/C=C/P[SiH](Cl)C[SiH]=O: ΔE = 1.49 ± 0.03 eV   barrier 2.59 ± 0.03 eV
→ C=[Si](Cl)P/C=C(/C)[SiH2]O: ΔE = 2.31 ± 0.03 eV   barrier 2.80 ± 0.03 eV
→ C=C(C=P)[SiH](O)C[SiH2]Cl: ΔE = 1.26 ± 0.03 eV   barrier 3.22 ± 0.03 eV
→ CC(=C=P)[SiH](O)C[SiH2]Cl: ΔE = 1.47 ± 0.03 eV   barrier 3.61 ± 0.03 eV